Isomers by computed energy, kJ/mol (electronic energies, gas phase; best shapes found; machine-learned potential, ±3 kJ/mol)

| isomer | energy |
|---|---|
| C/N=C1\C[C@@H](C)[C@](F)(Br)C1=O | 0 |
| C=NC1=C(O)[C@@](F)(Br)[C@H](C)C1 | 0 |
| C/N=C(/C=O)C/C(C)=C(\F)Br | 72 |
| C=CC(F)(Br)C(=O)C(=C)NC | 74 |
| C=CCC(=N\C)/C(O)=C(/F)Br | 120 |